Isomers by computed energy, kJ/mol (gas phase, no zero-point energy; best shapes found; ±3 kJ/mol)

| isomer | energy |
|---|---|
| C[C@]12CC[C@](C)(O1)P[C@@H](O)N2 | 0 |
| C[C@@]1(P)CC[C@](C)(/N=C/O)O1 | 18 |
| C[C@@]1(PC=O)CC[C@](C)(N)O1 | 26 |
| CC1=N[C@H](O)P[C@@](C)(O)CC1 | 32 |
| CC[C@]1(C)N[C@H](O)P=C(C)O1 | 49 |
| CC1=P[C@@H](O)N[C@](C)(O)CC1 | 50 |
| CC12CCC(C)(O1)[PH](O)=CN2 | 54 |
| C=C1CC[C@@](C)(O)N[C@H](O)P1 | 58 |

| isomer | energy |
|---|---|
| CC(C)(S)C1=CC(=O)CCN1 | 0 |
| CC1(C)S/C1=C/C(=O)CCN | 100 |
| CC(C)(S)C#CC(=O)CCN | 177 |
| CC(C)(S)C1=C/C(=C/CN)O1 | 221 |

| isomer | energy |
|---|---|
| CC(=S)C(=S)CCBr | 0 |
| C=C(SCBr)C(C)=S | 24 |
| C/C(SCBr)=C1\CS1 | 56 |
| C=C1SC1(C)SCBr | 57 |
| CC1(SCBr)CC1=S | 96 |

| isomer | energy |
|---|---|
| CC(=O)/C=C(/[O-])CC(C)(C)C | 0 |
| CC(=O)C/C([O-])=C/C(C)(C)C | 66 |
| C=C([O-])CC(=O)CC(C)(C)C | 78 |